Isomers by computed energy, kcal/mol (gas phase, electronic energies; best shapes found; ±0.6 kcal/mol)

| isomer | energy |
|---|---|
| CCC1=C[C@H](O)O[C@@H]1C | 0 |
| CC/C(=C\C=O)C(C)O | 7 |
| CC/C(=C/C=O)C(C)O | 9 |
| CCC(=C=CO)C(C)O | 29 |

| isomer | energy |
|---|---|
| CC1=C[C@H](C)O[C@@]1(C)O | 0 |
| CC(=O)C/C(C)=C(/C)O | 1 |
| CC(=O)/C(C)=C\C(C)O | 6 |
| C/C(O)=C(C)/C=C(\C)O | 11 |
| C=C(O)/C(C)=C\C(C)O | 20 |

| isomer | energy |
|---|---|
| C/C(N)=C(/C#N)C(C)O | 0 |
| C/C(O)=C(/C#N)C(C)N | 1 |
| CC(=N)[C@H](C#N)[C@@H](C)O | 3 |
| C=C(N)[C@H](C#N)[C@@H](C)O | 7 |
| C/C(N)=C1/C(=N)OC1C | 12 |
| CC(=N)C(=C=N)C(C)O | 22 |

| isomer | energy |
|---|---|
| CC(CN)OS(C)(=O)=O | 0 |
| CC1CNS(C)(=O)(O)O1 | 38 |
| C=S(=O)(O)OC(C)CN | 44 |

| isomer | energy |
|---|---|
| CC1OP(F)CN1CO | 0 |
| CP(F)CN(C=O)CO | 7 |
| CP(F)CN1COC1O | 35 |

| isomer | energy |
|---|---|
| CCC(C)OS(C)(=O)=O | 0 |
| CC1CCS(C)(=O)(O)O1 | 43 |
| CC1OS(C)(=O)(O)C1C | 49 |
| C=S(=O)(O)OC(C)CC | 49 |
| CCC1(C)OS1(C)(=O)O | 57 |